Computed reactions, easiest found (gas phase, no zero-point energy; reactants and products apart; closed-shell steps only)

Reactant: CO[C@@H](N=O)[C@H](N)SC
Product: CO/C=N\O.CSC=N
Barrier: 1.12 ± 0.03 eV
Reaction energy: -0.07 ± 0.03 eV

Reactant: CO[C@@H](N=O)[C@H](N)SC
Product: CO/C(=[NH+]\[O-])C(N)SC
Barrier: 2.23 ± 0.03 eV
Reaction energy: -0.32 ± 0.03 eV

Reactant: CO[C@@H](N=O)[C@H](N)SC
Product: COC(C=N)N=O.CS
Barrier: 2.26 ± 0.03 eV
Reaction energy: 0.91 ± 0.03 eV

Reactant: CO[C@@H](N=O)[C@H](N)SC
Product: CN=O.CSC(N)C=O
Barrier: 2.48 ± 0.03 eV
Reaction energy: 0.06 ± 0.03 eV

Reactant: CO[C@@H](N=O)[C@H](N)SC
Product: CO/C(=N/O)C(N)SC
Barrier: 2.59 ± 0.03 eV
Reaction energy: -1.02 ± 0.03 eV

Reactant: C=CC1=CC1O.CCC(Cl)=C=O
Product: CC[C@@]1(Cl)C(=O)CC=C2[C@@H](O)[C@@H]21
Barrier: 1.15 ± 0.09 eV
Reaction energy: -2.29 ± 0.04 eV

Reactant: CNC(=O)SC(N)(C#N)CN
Product: CNC(=O)NCC(N)(S)C#N
Barrier: 1.51 ± 0.03 eV
Reaction energy: -0.24 ± 0.03 eV

Reactant: CNC(=O)SC(N)(C#N)CN
Product: CNC(N)=O.N#CC(=S)CN
Barrier: 1.73 ± 0.03 eV
Reaction energy: 0.57 ± 0.03 eV

Reactant: CNC(=O)SC(N)(C#N)CN
Product: CN=C=O.N#CC(N)(S)CN
Barrier: 2.10 ± 0.03 eV
Reaction energy: 0.84 ± 0.03 eV

Reactant: CNC(=O)SC(N)(C#N)CN
Product: C=N.CNC(=O)SC(N)=C=N
Barrier: 2.40 ± 0.03 eV
Reaction energy: 2.14 ± 0.03 eV

Reactant: C[C@@H](CO)[C@H](O)CF
Product: C=C(O)C(C)CO.F
Barrier: 3.03 ± 0.02 eV
Reaction energy: 0.36 ± 0.02 eV

Reactant: C[C@@H](CO)[C@H](O)CF
Product: C=C(C)C(O)CF.O
Barrier: 3.22 ± 0.02 eV
Reaction energy: 0.56 ± 0.02 eV

Reactant: C[C@@H](CO)[C@H](O)CF
Product: C/C(=C\CF)CO.O
Barrier: 3.28 ± 0.03 eV
Reaction energy: 0.67 ± 0.02 eV

Reactant: C[C@@H](CO)[C@H](O)CF
Product: CC(/C=C\F)CO.O
Barrier: 3.54 ± 0.02 eV
Reaction energy: 0.68 ± 0.03 eV

Reactant: C[C@@H](CO)[C@H](O)CF
Product: CCCO.O=CCF
Barrier: 4.18 ± 0.02 eV
Reaction energy: 0.90 ± 0.02 eV

Reactant: C[C@@H](CO)[C@H](O)CF
Product: C=O.CCC(O)CF
Barrier: 4.18 ± 0.02 eV
Reaction energy: 0.87 ± 0.02 eV

Reactant: C[C@@H](CO)[C@H](O)CF
Product: CC(C=O)CO.CF
Barrier: 4.75 ± 0.02 eV
Reaction energy: 0.71 ± 0.02 eV

Reactant: CC[C@@](C)(F)[C@@H](C)CF
Product: C=C(CC)C(C)CF.F
Barrier: 2.48 ± 0.03 eV
Reaction energy: 0.78 ± 0.03 eV

Reactant: CC[C@@](C)(F)[C@@H](C)CF
Product: CC/C(C)=C(\C)CF.F
Barrier: 2.67 ± 0.03 eV
Reaction energy: 0.76 ± 0.03 eV

Reactant: CC[C@@](C)(F)[C@@H](C)CF
Product: C=C(C)C(C)(F)CC.F
Barrier: 2.76 ± 0.03 eV
Reaction energy: 0.47 ± 0.03 eV

Reactant: CC[C@@](C)(F)[C@@H](C)CF
Product: C=CC(C)(F)CC.CF
Barrier: 4.07 ± 0.09 eV
Reaction energy: 1.18 ± 0.03 eV

Reactant: CC[C@@](C)(F)[C@@H](C)CF
Product: C/C=C(\C)F.CCCF
Barrier: 5.06 ± 0.03 eV
Reaction energy: 1.08 ± 0.03 eV

Reactant: COc1coc(=O)s1.ONCPCS
Product: COC1=COC(O)(ONCPCS)S1
Barrier: 1.77 ± 0.04 eV
Reaction energy: 0.21 ± 0.04 eV

Reactant: COc1coc(=O)s1.ONCPCS
Product: COC1=COC(O)(SCPCNO)S1
Barrier: 1.79 ± 0.04 eV
Reaction energy: 0.31 ± 0.04 eV

Reactant: COc1coc(=O)s1.ONCPCS
Product: CO/C(S)=C/OC(=O)ONCPCS
Barrier: 1.82 ± 0.04 eV
Reaction energy: -0.17 ± 0.04 eV

Reactant: COc1coc(=O)s1.ONCPCS
Product: COC1=COC(O)(P(CS)CNO)S1
Barrier: 2.80 ± 0.04 eV
Reaction energy: 0.11 ± 0.04 eV

Reactant: CC(C)CC(C)(F)CN
Product: C=C(CN)CC(C)C.F
Barrier: 2.36 ± 0.03 eV
Reaction energy: 0.76 ± 0.03 eV

Reactant: CC(C)CC(C)(F)CN
Product: C/C(=C/C(C)C)CN.F
Barrier: 2.38 ± 0.03 eV
Reaction energy: 0.70 ± 0.03 eV

Reactant: CC(C)CC(C)(F)CN
Product: C/C(=C/N)CC(C)C.F
Barrier: 2.48 ± 0.03 eV
Reaction energy: 0.47 ± 0.03 eV

Reactant: CN(F)C(=O)F.CN[Si]1(C)CC1
Product: CN[Si](C)(CCC(=O)F)N(C)F
Barrier: 0.88 ± 0.04 eV
Reaction energy: -2.47 ± 0.04 eV

Reactant: CN(F)C(=O)F.CN[Si]1(C)CC1
Product: CC(=O)F.CN[Si]1(N(C)F)CC1
Barrier: 2.50 ± 0.04 eV
Reaction energy: -0.39 ± 0.04 eV

Reactant: CO[C@@]12CN[C@]1(C)O2
Product: COC1([O-])C[NH+]=C1C
Barrier: 0.43 ± 0.02 eV
Reaction energy: 0.37 ± 0.02 eV

Reactant: CO[C@@]12CN[C@]1(C)O2
Product: CO[C]CNC(C)=O
Barrier: 1.39 ± 0.02 eV
Reaction energy: 0.19 ± 0.02 eV

Reactant: CO[C@@]12CN[C@]1(C)O2
Product: COC1(O)CN=C1C
Barrier: 2.28 ± 0.03 eV
Reaction energy: -0.82 ± 0.02 eV

Reactant: CO[C@@]12CN[C@]1(C)O2
Product: COC1=CNC1(C)O
Barrier: 2.46 ± 0.02 eV
Reaction energy: -0.39 ± 0.02 eV

Reactant: C=C[C@@H](C)[C@](C#N)(N=N)OC
Product: C=CC(C)C(=C=N)OC.N#N
Barrier: 0.53 ± 0.03 eV
Reaction energy: -1.17 ± 0.03 eV

Reactant: NCC1=CN2CC12F
Product: NC[C@@]12C=N[C@]1(F)C2
Barrier: 1.02 ± 0.02 eV
Reaction energy: -0.17 ± 0.02 eV

Reactant: NCC1=CN2CC12F
Product: NCC1=C(F)CN=C1
Barrier: 1.15 ± 0.09 eV
Reaction energy: -2.27 ± 0.02 eV

Reactant: NCC1=CN2CC12F
Product: NCC1=C(F)C=NC1
Barrier: 3.29 ± 0.03 eV
Reaction energy: -2.27 ± 0.02 eV

Reactant: CC(N)C(=C\F)/C=C/Br
Product: C[C@@H](N)C1=C[C@@H](Br)[C@@H]1F
Barrier: 1.49 ± 0.03 eV
Reaction energy: 0.14 ± 0.03 eV

Reactant: CC(N)C(=C\F)/C=C/Br
Product: C=CN.FC=C=CCBr
Barrier: 3.06 ± 0.03 eV
Reaction energy: 1.71 ± 0.03 eV

Reactant: CC(N)C(=C\F)/C=C/Br
Product: C[C@@H]1N[C@H](CBr)/C1=C/F
Barrier: 3.12 ± 0.03 eV
Reaction energy: 0.39 ± 0.03 eV

Reactant: CC(N)C(=C\F)/C=C/Br
Product: C=CC(/C=C/Br)=C\F.N
Barrier: 3.23 ± 0.03 eV
Reaction energy: 0.69 ± 0.03 eV